Calculated reactions (gas phase, no zero-point energy; relative to separate molecules; products apart, ions in contact; closed-shell steps only)

Br[CH:2]=[C:3]1CCC1.CCO[CH2:1]Cl → CCO[C@H:1](Cl)[C@@H:2](Br)[CH:3]1CCC1 (addition): broken C1–H4; formed C1–C2, H4–C3; activation energy 3.91 ± 0.03 eV   ΔE = -1.21 ± 0.03 eV

C=C1CNC[CH:2]=C1N=[CH2:1] → C=C1CNC[CH:2]2C1=N[CH2:1]2 (ring closure (ring of 4)): formed C1–C2; activation energy 1.71 ± 0.03 eV   ΔE = +0.45 ± 0.03 eV

C=NC1=C[CH2:1]NCC1=[CH2:2] → C=NC1=C([CH3:2])CN[CH:1]=C1 ([1,5] hydrogen shift): broken C1–H3; formed C2–H3; activation energy 2.60 ± 0.03 eV   ΔE = -0.26 ± 0.03 eV

C=N[C:1]1=C[CH2:2][NH:3][CH2:4]C1=C → C=N[CH:1](C=[CH2:2])C(=C)[CH:4]=[NH:3] (rearrangement): broken C2–N3, C4–H5; formed C1–H5; activation energy 3.77 ± 0.03 eV   ΔE = +0.58 ± 0.03 eV

C[NH:1]SC(=O)O.[SiH3][CH:3]=[O:2] → C[N:1](SC(=O)O)[CH:3]([SiH3])[OH:2] (addition): broken N1–H4; formed N1–C3, H4–O2; activation energy 1.39 ± 0.03 eV   ΔE = -0.72 ± 0.03 eV

CNS[C:1](=O)[OH:2].O=C[SiH3:3] → CNS[CH:1]=O.O=C[SiH2:3][OH:2] (exchange): broken C1–O2, Si3–H4; formed C1–H4, O2–Si3; activation energy 2.14 ± 0.03 eV   ΔE = -0.94 ± 0.03 eV

CC/[C:1](C)=C1/[NH:2][O:3]1 → CC[C:1]1(C)C(=[O:3])[NH:2]1 ([1,3] shift of a group): broken N2–O3; formed C1–N2; activation energy 0.51 ± 0.09 eV   ΔE = -2.01 ± 0.02 eV

CC/C(C)=N/[C:1](O)([OH:2])[Cl:3] → CC/C(C)=N/[C:1](O)=[O:2].[ClH:3] (loss of hydrogen chloride): broken C1–Cl3, O2–H4; formed Cl3–H4; activation energy 0.54 ± 0.03 eV   ΔE = -0.36 ± 0.03 eV

CC/C(C)=[N:1]/[C:2](O)([OH:3])[Cl:4] → CC/C(C)=[NH+:1]/[C:2](O)=[O:3].[Cl-:4] (loss of chloride): broken C2–Cl4, O3–H5; formed N1–H5; activation energy 1.46 ± 0.03 eV   ΔE = +0.35 ± 0.03 eV

CC/C(C)=N/[C:1](Cl)([OH:2])[OH:3] → CC/C(C)=N/[C:1](Cl)=[O:2].[OH2:3] (loss of water): broken C1–O3, O2–H4; formed O3–H4; activation energy 2.01 ± 0.03 eV   ΔE = 0.00 ± 0.03 eV

CC/C(=N/[C:2](O)(Cl)[OH:3])[CH3:1] → CCC(/N=[C:2](/O)Cl)=[CH2:1].[OH2:3] (loss of water): broken C1–H4, C2–O3; formed O3–H4; activation energy 2.49 ± 0.03 eV   ΔE = +0.68 ± 0.03 eV

C/N=[C:1](/CF)[CH:2]1[NH:3][O:4]1 → C/N=[CH:1]/CF.[C:2](=[NH:3])=[O:4] (loss of isocyanic acid): broken C1–C2, C2–H5, N3–O4; formed C1–H5; activation energy 1.52 ± 0.09 eV   ΔE = -2.46 ± 0.02 eV

C/N=[C:1](/CF)[CH:2]1[NH:3][O:4]1 → C/N=[C:1](/CF)[NH:3][CH:2]=[O:4] (rearrangement): broken C1–C2, N3–O4; formed C1–N3; activation energy 1.60 ± 0.09 eV   ΔE = -2.92 ± 0.02 eV

C/[N:1]=C(\C1NO1)[CH2:2]F → C[NH:1]/C(C1NO1)=[CH:2]/F ([1,3] hydrogen shift): broken C2–H3; formed N1–H3; activation energy 2.88 ± 0.02 eV   ΔE = +0.01 ± 0.02 eV

CC[CH:3]([CH2:2]/C=[CH:1]\C)[CH3:4] → CC[CH:3]=[CH2:4].C[CH2:1]C=[CH2:2] (fragmentation): broken C2–C3, C4–H5; formed C1–H5; activation energy 2.65 ± 0.01 eV   ΔE = +1.11 ± 0.01 eV

C/C=[CH:1]\[CH2:2][CH:3](C)CC → CC=[CH2:1].CC[C:3](C)=[CH2:2] (loss of propene): broken C1–C2, C3–H4; formed C1–H4; activation energy 3.36 ± 0.01 eV   ΔE = +0.95 ± 0.01 eV

CC(C/[CH:2]=[CH:1]\C)[CH2:3]C → C[C@H]1C[C@@H:2]([CH2:1]C)[C@@H:3]1C (rearrangement): broken C3–H4; formed C1–H4, C2–C3; activation energy 4.34 ± 0.01 eV   ΔE = +0.03 ± 0.01 eV

CCC(C/[CH:2]=[CH:1]\C)[CH3:3] → CC[C@@H]1C[CH2:2][C@@H:1](C)[CH2:3]1 (rearrangement): broken C3–H4; formed C1–C3, C2–H4; activation energy 4.57 ± 0.01 eV   ΔE = -0.66 ± 0.01 eV

CCCC(C)(Cl)C(=[O:1])[NH:2][CH:3]=[NH:4] → CCCC(C)(Cl)C([OH:1])=[NH:2].[CH:3]#[N:4] (loss of hydrogen cyanide): broken N2–C3, N4–H5; formed O1–H5; activation energy 1.61 ± 0.03 eV   ΔE = +0.91 ± 0.03 eV

CCCC(C)(Cl)C(=O)[NH:1]C=[NH:2] → CCCC(C)(Cl)C(=O)/[N:1]=C/[NH2:2] ([1,3] hydrogen shift): broken N1–H3; formed N2–H3; activation energy 2.05 ± 0.03 eV   ΔE = +0.03 ± 0.03 eV

CCCC(C)(Cl)C(=[O:1])[NH:2]C=N → CCCC(C)(Cl)/C([OH:1])=[N:2]\C=N ([1,3] hydrogen shift): broken N2–H3; formed O1–H3; activation energy 2.45 ± 0.03 eV   ΔE = +0.75 ± 0.03 eV

C[CH2:1][CH2:2][C:3](C)(Cl)C(NC=N)=[O:4] → C/[C:3](Cl)=C(\NC=N)[OH:4].C[CH:1]=[CH2:2] (loss of propene): broken C1–H5, C2–C3; formed O4–H5; activation energy 3.29 ± 0.03 eV   ΔE = +1.94 ± 0.03 eV

CCC[C:1](C)(Cl)[C:2](=O)[NH:3]C=N → CCC[CH:1](C)Cl.N=C[N:3]=[C:2]=O (fragmentation): broken C1–C2, N3–H4; formed C1–H4; activation energy 4.05 ± 0.03 eV   ΔE = +0.83 ± 0.03 eV

CCCC(C)(Cl)C(=[O:1])[NH:2][CH:3]=[NH:4] → CCCC(C)(Cl)C([O:1][N:4]=[CH2:3])=[NH:2] (rearrangement): broken N2–C3, N4–H5; formed O1–N4, C3–H5; activation energy 5.32 ± 0.04 eV   ΔE = +2.27 ± 0.03 eV